Easiest reactions found, calculated (electronic energies, gas phase; reactants and products apart; ±0.7 kcal/mol)

Start: C=C1OC1SC.NC(O)OCO

| product | reaction energy (kcal/mol) | barrier (kcal/mol) | kind |
|---|---|---|---|
| CS[C@@H]1O[C-]1C[NH2+][C@@H](O)OCO | 41.4 | 51.7 | addition |


Start: C[C@@H]1CCC(=O)[C@@H]1N=O

| product | reaction energy (kcal/mol) | barrier (kcal/mol) | kind |
|---|---|---|---|
| CC(/C=N\O)CC=C=O | 5.1 | 46.8 |  |
| CC1CCC(=O)/C1=N\O | -18.0 | 52.6 | [1,3] hydrogen shift |
| CN=O.O=C1C=CCC1 | 18.0 | 66.8 |  |
| CC1CCC(O)=C1N=O | -3.8 | 69.8 | [1,3] hydrogen shift |
| C[C@@H]1CC=C(O)[C@@H]1N=O | 9.5 | 76.7 | [1,3] hydrogen shift |


Start: F[C@@]1(Br)N[C@@H]2NC[C@@H](Cl)[C@@H]21

| product | reaction energy (kcal/mol) | barrier (kcal/mol) | kind |
|---|---|---|---|
| Br.FC1=N[C@@H]2NC[C@@H](Cl)[C@H]12 | 17.6 | 23.1 | loss of hydrogen bromide |
| NC[C@@H](Cl)[C@H]1C=N[C@@]1(F)Br | 14.4 | 47.6 |  |
| Cl[C@@H]1CN[C@H]2N=C(Br)[C@@H]12.F | 9.8 | 48.4 | loss of hydrogen fluoride |
| Cl.F[C@@]1(Br)N[C@@H]2NC=C[C@@H]21 | 11.6 | 58.8 | loss of hydrogen chloride |
| Cl.F[C@@]1(Br)N[C@@H]2NCC=C21 | 36.1 | 68.5 | loss of hydrogen chloride |


Start: COC1=C(C)C1.O=NC1=C(O)C1

| product | reaction energy (kcal/mol) | barrier (kcal/mol) | kind |
|---|---|---|---|
| CO[C@@]12C[C@]1(C)ON=C1C[C@@]12O | -70.9 | 8.0 | [4+2] cycloaddition |